Computed reactant, transition state and product (gas phase, electronic energies; ±0.03 eV)

C=C(C)OC(C)(O)CN → CC(=O)CN.CC(C)=O (loss of acetone)

Reactant (Å):
C 1.1 -1.6 -1.0
C 0.9 -0.3 -1.2
C 1.7 0.5 -2.2
O 0.1 0.6 -0.5
C -1.0 0.1 0.4
C -1.8 1.3 0.7
O -1.8 -0.8 -0.3
C -0.4 -0.6 1.6
N 0.7 0.2 2.3
H 1.8 -2.1 -1.7
H 0.6 -2.2 -0.3
H 2.2 1.3 -1.7
H 1.0 1.0 -2.9
H 2.4 -0.1 -2.7
H -1.2 2.0 1.2
H -2.1 1.7 -0.3
H -2.7 1.0 1.3
H -1.3 -1.6 -0.6
H -1.2 -0.6 2.3
H -0.1 -1.6 1.4
H 1.4 0.3 1.6
H 0.4 1.1 2.6

Transition state (Å), 1.13 eV above it:
C 1.0 -1.7 -1.1
C 1.1 -0.3 -1.1
C 1.4 0.5 -2.4
O 0.8 0.4 -0.1
C -1.0 -0.1 0.5
C -1.5 1.3 0.4
O -1.4 -0.9 -0.4
C -0.6 -0.6 1.9
N 0.2 0.3 2.7
H 1.2 -2.2 -2.0
H 1.1 -2.2 -0.2
H 2.2 1.2 -2.1
H 0.5 1.0 -2.7
H 1.8 -0.2 -3.2
H -0.9 2.0 0.9
H -1.6 1.6 -0.7
H -2.5 1.3 0.8
H -0.4 -1.5 -0.8
H -1.5 -0.8 2.4
H -0.0 -1.5 1.7
H 1.0 0.7 2.2
H -0.4 1.1 3.0

Product (Å), at -0.53 eV:
C 1.5 -1.7 -0.8
C 1.5 -0.2 -0.9
C 1.2 0.4 -2.2
O 1.6 0.4 0.1
C -1.4 0.1 0.3
C -1.6 1.6 0.4
O -1.6 -0.5 -0.7
C -1.1 -0.6 1.7
N -0.2 0.1 2.6
H 2.4 -2.1 -1.5
H 1.7 -2.1 0.2
H 1.4 1.5 -2.2
H 0.2 0.2 -2.5
H 1.8 -0.1 -3.0
H -0.6 2.0 0.5
H -2.0 1.9 -0.6
H -2.2 1.9 1.2
H 0.6 -2.1 -1.3
H -2.1 -0.7 2.2
H -0.8 -1.6 1.4
H 0.6 0.3 2.1
H -0.6 0.9 2.9

Bond lengths, start to saddle to product (Å; atoms in order): O4-C5 1.43, 1.90, 3.09; O7-H18 0.96, 1.21, 2.77; C1-H18 2.40, 1.40, 1.09


C/C(=C\C(C)N)N(C)P → C=C(/C=C/C)N(C)P.N (loss of ammonia)

Reactant (Å):
C 0.3 -1.8 0.4
C -0.2 -0.4 0.5
C 0.1 0.5 -0.4
C 0.8 0.2 -1.7
C 1.2 1.6 -2.4
N -0.0 -0.6 -2.6
N -1.0 -0.2 1.6
C -0.5 -0.6 2.9
P -2.0 1.2 1.6
H -0.4 -2.5 0.7
H 0.6 -2.1 -0.7
H 1.2 -2.0 1.0
H -0.3 1.5 -0.3
H 1.7 -0.3 -1.5
H 1.7 1.4 -3.3
H 0.3 2.2 -2.6
H 1.9 2.1 -1.7
H 0.4 -0.6 -3.6
H -1.0 -0.2 -2.7
H 0.3 0.1 3.3
H -0.1 -1.6 2.8
H -1.3 -0.6 3.6
H -1.2 2.2 2.3
H -2.7 0.9 2.8

Transition state (Å), 2.11 eV above it:
C 0.5 -1.6 0.5
C 0.2 -0.2 0.7
C 0.5 0.7 -0.3
C 0.9 0.3 -1.6
C 1.1 1.3 -2.7
N -0.3 -0.7 -2.2
N -0.4 0.2 1.8
C -0.4 -0.6 3.0
P -1.7 1.4 1.7
H 0.2 -2.3 1.3
H -0.5 -1.3 -1.3
H 1.2 -1.9 -0.2
H 0.2 1.7 -0.2
H 1.7 -0.5 -1.7
H 1.2 0.9 -3.7
H 0.2 2.0 -2.7
H 1.9 1.9 -2.4
H -0.1 -1.3 -3.0
H -1.2 -0.2 -2.3
H -0.5 0.0 3.9
H 0.6 -1.0 3.1
H -1.1 -1.4 3.1
H -1.4 2.1 2.9
H -2.7 0.6 2.3

Product (Å), at +0.30 eV:
C 1.3 -1.2 0.7
C 0.6 -0.1 0.7
C 0.8 1.0 -0.3
C 1.1 0.8 -1.6
C 1.4 1.9 -2.6
N -1.2 -1.7 -1.9
N -0.4 0.2 1.7
C -0.6 -0.7 2.8
P -1.8 1.1 1.1
H 1.1 -2.0 1.4
H -0.7 -1.7 -1.0
H 2.1 -1.3 0.0
H 0.8 2.0 0.1
H 1.1 -0.2 -1.9
H 0.7 1.9 -3.4
H 1.4 2.8 -2.1
H 2.4 1.7 -3.0
H -1.9 -2.4 -1.8
H -1.7 -0.8 -1.9
H -1.2 -0.2 3.5
H 0.4 -0.9 3.2
H -1.0 -1.6 2.5
H -2.2 1.6 2.4
H -2.8 0.1 1.1

Bond lengths, start to saddle to product (Å; atoms in order): C1-H11 1.09, 2.10, 2.66; C4-N6 1.47, 1.68, 3.39; N6-H11 2.54, 1.04, 1.01